Calculated reactions, lowest barriers found (electronic energies, gas phase; closed-shell steps only; from a machine-learned potential)

CS[C@H](C)[C@H]1CO1

| product | barrier (kcal/mol) | reaction energy (kcal/mol) | kind |
|---|---|---|---|
| [CH2-]/[O+]=C\C(C)SC | 58.9 ± 2.1 | +44.5 ± 0.5 | ring opening |
| CS[C@H]1CO[C@H]1C | 61.9 ± 0.6 | -1.6 ± 0.5 |  |
| CSC(C)C(C)=O | 62.8 ± 2.1 | -29.1 ± 0.5 |  |
| CSC(C)CC=O | 63.1 ± 2.1 | -21.2 ± 0.5 |  |
| CS/C(C)=C/CO | 64.1 ± 0.5 | -11.8 ± 0.5 |  |